Computed reactions and their energies (electronic energies, gas phase; reactants and products apart; closed-shell steps only; ±0.7 kcal/mol)

# NP1CCSC1C(=O)[SiH3]

| product | reaction energy (kcal/mol) |
|---|---|
| NP(/C=C(\O)[SiH3])CC=S | +20.3 |
| NP1CCSC1[SiH3].[C-]#[O+] | -3.9 |
| NP1CCSC1C(O)=[SiH2] | +27.1 |
| N=PCCSCC(=O)[SiH3] | +28.2 |
| CCSC(P=N)C(=O)[SiH3] | +27.3 |

# ClC1(C2=CCC2)CCCC1

| product | reaction energy (kcal/mol) |
|---|---|
| C1=C(C2=CCCC2)CC1.Cl | +13.7 |

# C/C(F)=C1/CS1.CNOCCO

| product | reaction energy (kcal/mol) |
|---|---|
| CN(OCCO)C(C)(F)[C-]1C[SH+]1 | +25.7 |
| CNOCCO[C@]1([C@@H](C)F)CS1 | -24.9 |